Calculated reactions, lowest barriers found (electronic energies, gas phase; reactants and products apart; ±3 kJ/mol)

From CC(=O)CCC=C=O.N
* CC(=O)CC/C=C(/N)O, Ea = 106 kJ/mol, ΔE -82 kJ/mol
* CC(=O)CCCC(N)=O, Ea = 163 kJ/mol, ΔE -159 kJ/mol
* C.NC(=O)CCC=C=O, Ea = 305 kJ/mol, ΔE -49 kJ/mol